Computed activation energies (gas phase, electronic energies; relative to separate molecules; closed-shell steps only)

reaction, barrier (kJ/mol)
CSc1nc(Br)co1.NOC(P)=C=S >> CS[C@@]12N=C(Br)[C@@H](O1)[C@](P)(ON)C2=S  98 ± 4
CSc1nc(Br)co1.NOC(P)=C=S >> CSC1=NC(Br)(C(=S)C(=P)ON)CO1  142 ± 9
CSc1nc(Br)co1.NOC(P)=C=S >> CSC1(PC(=C=S)ON)N=C(Br)CO1  149 ± 4
CSc1nc(Br)co1.NOC(P)=C=S >> CS[C@@H]1N=C(Br)[C@@H](PC(=C=S)ON)O1  180 ± 4
O=C=C1C(=O)CC1Cl >> O=C(Cl)C1=CCC1=O  159 ± 2
O=C=C1C(=O)CC1Cl >> Cl.O=C=C1C=CC1=O  227 ± 3
O=C=C1C(=O)CC1Cl >> C=CCl.O=C=C=C=O  249 ± 2
O=C=C1C(=O)CC1Cl >> C=C=O.O=C=C=CCl  263 ± 2
O=C=C1C(=O)CC1Cl >> C=C(Cl)C(=C=O)C=O  313 ± 2
O=C=C1C(=O)CC1Cl >> O=C=CC(Cl)C=C=O  321 ± 3
O=C=C1C(=O)CC1Cl >> C=C1OC(=O)/C1=C\Cl  340 ± 2
O=C1CC=NC1=O >> O=C=N/C=C\C=O  304 ± 9
O=C1CC=NC1=O >> O=C1N=CC=C1O  318 ± 2
O=C1CC=NC1=O >> [C-]#[N+]C(=O)C(C)=O  335 ± 2
O=C1CC=NC1=O >> O=C1C=CN=C1O  379 ± 2
C/C=C1\C=NC1.C=C=CC1CN1 >> C=C=C[C@@H]1CN1[C@@H](C)[C@@H]1C=NC1  203 ± 4